Calculated barriers (gas phase, electronic energies; relative to separate molecules; closed-shell steps only)

reactant: C[N:3]([O:2]C#[CH:1])[CH2:4]C(O)=S
product: C(=[CH2:1])=[O:2].C/[N:3]=[CH:4]/C(O)=S
bonds: broken O2–N3, C4–H5; formed C1–H5
barrier: 14.2 ± 0.7 kcal/mol

reactant: OC(=S)C[N:3]([O:2]C#[CH:1])[CH3:4]
product: C(=[CH2:1])=[O:2].OC(=S)C[N:3]=[CH2:4]
bonds: broken O2–N3, C4–H5; formed C1–H5
barrier: 14.7 ± 0.6 kcal/mol

reactant: C[N:3]([O:2]C#[CH:1])[CH2:4]C(O)=S
product: C(=[CH2:1])=[O:2].C/[N:3]=[CH:4]\C(O)=S
bonds: broken O2–N3, C4–H5; formed C1–H5
barrier: 17.6 ± 0.6 kcal/mol

reactant: C#CON(C)CC([OH:1])=[S:2]
product: C#CON(C)CC(=[O:1])[SH:2]
bonds: broken O1–H3; formed S2–H3
barrier: 29.3 ± 0.6 kcal/mol


reactant: CCOC1(Cl)CC/C1=[N:1]\[CH2:2][OH:3]
product: CCOC1(Cl)CCC1=[NH:1].[CH2:2]=[O:3]
bonds: broken N1–C2, O3–H4; formed N1–H4
barrier: 48.2 ± 0.8 kcal/mol

reactant: CCOC1(Cl)C[CH2:1]/C1=N\[CH2:2][OH:3]
product: CCOC1(Cl)C[CH:1]=C1N=[CH2:2].[OH2:3]
bonds: broken C1–H4, C2–O3; formed O3–H4
barrier: 67.5 ± 0.8 kcal/mol

reactant: OC/N=C1\CCC1(Cl)[O:3][CH2:2][CH3:1]
product: OC/N=C1\CCC1(Cl)[OH:3].[CH2:1]=[CH2:2]
bonds: broken C1–H4, C2–O3; formed O3–H4
barrier: 67.9 ± 0.8 kcal/mol

reactant: CC[O:1][C:2]1(Cl)CC/C1=N\[CH2:3]O
product: CC[OH:1].O/[CH:3]=N/C1=[C:2](Cl)CC1
bonds: broken O1–C2, C3–H4; formed O1–H4
barrier: 90.1 ± 0.8 kcal/mol


reactant: C[C:1](C)=C(N)[SH:2].F[C:3]1=[C:4](Cl)CO1
product: C[C:1](C)(C(N)=[S:2])[C@:3]1(F)OC[C@H:4]1Cl
bonds: broken S2–H5; formed C1–C3, H5–C4
barrier: 16.3 ± 0.9 kcal/mol

reactant: C[C:1](C)=C(S)[NH2:2].F[C:3]1=[C:4](Cl)CO1
product: C[C:1](C)(C(S)=[NH:2])[C@:4]1(Cl)CO[C@H:3]1F
bonds: broken N2–H5; formed C1–C4, H5–C3
barrier: 32.6 ± 0.9 kcal/mol

reactant: CC([CH3:1])=[C:2](N)S.F[C:3]1=[C:4](Cl)CO1
product: CC(=[CH2:1])[C@:2](N)(S)[C@@:3]1(F)OC[C@@H:4]1Cl
bonds: broken C1–H5; formed C2–C3, H5–C4
barrier: 33.1 ± 0.8 kcal/mol

reactant: CC(C)=C(S)[NH2:1].F[C:2]1=[C:3](Cl)CO1
product: CC(C)=C(S)[NH:1][C@:2]1(F)OC[C@H:3]1Cl
bonds: broken N1–H4; formed N1–C2, H4–C3
barrier: 35.7 ± 0.8 kcal/mol


reactant: C#C/[N:1]=C(\Cl)[N:2](C)[CH3:3]
product: C#C[N:1](/C(Cl)=[N:2]/C)[CH3:3]
bonds: broken N2–C3; formed N1–C3
barrier: 72.6 ± 0.6 kcal/mol

reactant: C#C/N=[C:1](\[Cl:2])[N:3](C)[CH3:4]
product: C#CN=[C:1]=[N:3]C.[Cl:2][CH3:4]
bonds: broken C1–Cl2, N3–C4; formed Cl2–C4
barrier: 92.0 ± 0.6 kcal/mol


reactant: NC1([SH:1])COC=N[C:2]1=[O:3]
product: N[C@]12COC=N[C@@:2]1([OH:3])[S:1]2
bonds: broken S1–H4; formed S1–C2, O3–H4
barrier: 33.0 ± 0.6 kcal/mol

reactant: O=C1N=COCC1([NH2:1])[SH:2]
product: O=C1N=COCC1([NH3+:1])[S-:2]
bonds: broken S2–H3; formed N1–H3
barrier: 36.0 ± 0.6 kcal/mol

reactant: NC1([SH:1])COC=[N:2]C1=O
product: NC1([S-:1])COC=[NH+:2]C1=O
bonds: broken S1–H3; formed N2–H3
barrier: 44.2 ± 0.6 kcal/mol

reactant: O=C1N=COC[C:2]1([NH2:1])[SH:3]
product: O=C1N=COC[C:2]1=[NH:1].[SH2:3]
bonds: broken N1–H4, C2–S3; formed S3–H4
barrier: 46.3 ± 0.6 kcal/mol

reactant: N[C:1]1(S)[CH2:2][O:3]C=N[C:4]1=O
product: N[C:1](S)=[CH2:2].O=[C:4]=NC=[O:3]
bonds: broken C1–C4, C2–O3
barrier: 49.4 ± 0.7 kcal/mol

reactant: N[C:1]1([SH:2])CO[CH:3]=N[C:4]1=O
product: N[C:1](CO[CH2:3]N=[C:4]=O)=[S:2]
bonds: broken C1–C4, S2–H5; formed C3–H5
barrier: 61.1 ± 0.7 kcal/mol


reactant: N[C:1]1([O:2][F:3])N[O:4]1
product: N[C:1]([NH+]=[O:4])=[O:2].[F-:3]
bonds: broken C1–O4, O2–F3
barrier: 16.5 ± 0.6 kcal/mol


reactant: CC(CBr)C(N=[N+]=[N-:2])=[O:1]
product: CC(CBr)c1nn[n:2][o:1]1
bonds: formed O1–N2
barrier: 18.8 ± 0.6 kcal/mol

reactant: C[CH:1](CBr)[C:2](=O)[N:3]=[N+:4]=[N-]
product: C[CH:1](CBr)[N:3]=[C:2]=O.N#[N:4]
bonds: broken C1–C2, N3–N4; formed C1–N3
barrier: 26.6 ± 0.7 kcal/mol

reactant: C[CH:1](CBr)[C:2](=O)[N:3]=[N+]=[N-:4]
product: C[C:1](CBr)=[C:2]=O.[N+](=[N-:3])=[NH:4]
bonds: broken C1–H5, C2–N3; formed N4–H5
barrier: 59.8 ± 0.6 kcal/mol

reactant: CC(C(=O)N=[N+]=[N-:2])[CH2:1][Br:3]
product: CC1C(=O)N=[N+]=[N:2][CH2:1]1.[Br-:3]
bonds: broken C1–Br3; formed C1–N2
barrier: 77.7 ± 2.1 kcal/mol

reactant: C[CH:1]([CH2:2][Br:5])[C:3](=O)N=[N+]=[N-:4]
product: C[CH:1]=[CH2:2].O=[C:3]=N/N=[N:4]\[Br:5]
bonds: broken C1–C3, C2–Br5; formed N4–Br5
barrier: 78.1 ± 0.7 kcal/mol

reactant: CC(C(=O)N=[N+]=[N-:2])[CH2:1][Br:3]
product: CC1C(=O)N=N[N:2]([Br:3])[CH2:1]1
bonds: broken C1–Br3; formed C1–N2, N2–Br3
barrier: 86.2 ± 0.7 kcal/mol


reactant: CCO/[CH:1]=C(\CCN)[NH:2]C
product: CCO[CH2:1]/C(CCN)=[N:2]/C
bonds: broken N2–H3; formed C1–H3
barrier: 61.1 ± 0.7 kcal/mol